[R]COC(=O)OC with phosphine (addition): computed barriers against R (gas phase, electronic energies; relative to separate molecules; closed-shell steps only; lowest routes found; machine-learned potential)

R = silyl: COC(=O)OC[SiH3].P → COC(OP)OC[SiH3]

R,barrier / kJ/mol,reaction energy / kJ/mol
tert-butyl,292 ± 3,27 ± 3
H,294 ± 2,28 ± 2
cyano,294 ± 3,18 ± 3
acetoxy,295 ± 3,20 ± 3
silyl,295 ± 2,26 ± 2
4-(trifluoromethyl)phenyl,296 ± 5,29 ± 5
4-pyridyl,296 ± 4,22 ± 4
cyclobutyl,296 ± 3,27 ± 3
propynyl,297 ± 3,22 ± 3
4-chlorophenyl,298 ± 4,29 ± 4
2-thienyl,298 ± 4,19 ± 4
4-aminophenyl,299 ± 4,25 ± 4
methylsulfinyl,300 ± 3,23 ± 3
amino,301 ± 2,35 ± 2
trifluoromethoxy,301 ± 4,11 ± 4
methoxycarbonyl,304 ± 3,24 ± 3